Computed activation energies (gas phase, electronic energies)

{"reactant": "CC1=C(CCl)S1", "reactions_kcal_mol": [{"product": "C/C(Cl)=C1/CS1", "barrier": 32.1, "error": 0.4}, {"product": "[CH2-]C1=C(C)[S+]1Cl", "barrier": 35.3, "error": 0.5, "type": "[1,3] shift of a group"}, {"product": "CC(=C=S)CCl", "barrier": 35.5, "error": 0.5}, {"product": "C=C1SC1=C.Cl", "barrier": 39.0, "error": 0.5, "type": "loss of hydrogen chloride"}, {"product": "CC(S)=C=CCl", "barrier": 44.3, "error": 0.5}, {"product": "C=C=C(S)CCl", "barrier": 47.4, "error": 0.5}]}

{"reactant": "C=CB1COC1C", "reactions_kcal_mol": [{"product": "C=CBCOC=C", "barrier": 28.8, "error": 0.5}, {"product": "C=CB(C=C)CO", "barrier": 60.0, "error": 0.5}]}

{"reactant": "CCN(N)C1(O)CC1", "reactions_kcal_mol": [{"product": "CC[NH+](N)C1([O-])CC1", "barrier": 43.0, "error": 0.6, "type": "[1,3] hydrogen shift"}, {"product": "CCC(=O)N(N)CC", "barrier": 52.1, "error": 0.6}, {"product": "CC[NH+](N)C1(O)[CH-]C1", "barrier": 71.1, "error": 0.6, "type": "[1,3] hydrogen shift"}, {"product": "C=C(CO)N(N)CC", "barrier": 81.9, "error": 2.1}, {"product": "CCNN.O=C1CC1", "barrier": 90.3, "error": 0.6}]}

{"reactant": "C=C(C)OCC#N", "reactions_kcal_mol": [{"product": "C=C=NCC(C)=O", "barrier": 44.5, "error": 0.5, "type": "[3,3] sigmatropic shift"}, {"product": "C=C1CC(=N)CO1", "barrier": 78.2, "error": 0.5}, {"product": "C#CC.N#CCO", "barrier": 83.7, "error": 0.5}, {"product": "C=C=C.N#CCO", "barrier": 85.3, "error": 0.5}]}